Isomers by computed energy, kJ/mol (gas phase, no zero-point energy; best shapes found)

CS(=O)[O-] < C=[SH](=O)[O-] < C=S([O-])O
0, 138 ± 1, 148 ± 1

---

COC(=O)/C(S)=C/CF < COC(=O)C(=S)C(C)F < COC(=O)C(=S)CCF < COC1(F)OCCC1=S < COC1(O)S/C1=C/CF
0, 6 ± 3, 12 ± 3, 35 ± 3, 146 ± 3

---

CC(C)=C(S)COC(F)(F)F < CC(C)C(=S)COC(F)(F)F < CC(C)/C(S)=C\OC(F)(F)F
0, 1 ± 3, 12 ± 3

---

CC(=S)C(N)=O < C=C(S)C(N)=O < CC(=S)C(=N)O < C=C([S-])C(=[NH2+])O < C[C-]1[S+]2OC12N
0, 17 ± 2, 55 ± 2, 110 ± 2, 183 ± 2

---

CC(=S)N(C)C < C/N=C(\C)SC < C=C(S)N(C)C < C=C([S-])[NH+](C)C
0, 19 ± 2, 77 ± 2, 134 ± 2

---

N[C@H]1S[C@H]1CCF < NCC(=S)CCF < NC/C(S)=C\CF
0, 15 ± 2, 30 ± 2